Calculated start, saddle point and product (gas phase, no zero-point energy; from a machine-learned potential, ±1.9 kJ/mol)

CC1NC=C1F → C/C=C(\F)C=N (ring opening)

Start (Å)
C -1.2 1.0 -0.1
C -0.4 -0.2 -0.3
N 1.1 0.0 -0.7
C 1.5 -0.7 0.5
C 0.2 -0.9 0.9
F -0.3 -1.3 2.0
H -1.4 1.5 -1.0
H -2.1 0.8 0.4
H -0.6 1.7 0.5
H -0.9 -0.9 -1.0
H 1.3 -0.5 -1.6
H 2.5 -0.8 0.8

Saddle point (Å), 121 kJ/mol above the start
C -1.5 0.9 0.0
C -0.5 -0.1 -0.2
N 1.5 0.0 -0.8
C 1.6 -0.7 0.3
C 0.4 -0.6 0.9
F -0.0 -0.7 2.2
H -1.6 1.5 -0.9
H -2.5 0.5 0.3
H -1.2 1.6 0.8
H -0.6 -0.8 -1.0
H 1.9 -0.5 -1.7
H 2.5 -1.3 0.6

Product (Å), -92 kJ/mol from the start
C -1.9 0.7 0.4
C -0.6 0.2 -0.2
N 1.8 -0.9 -1.3
C 1.7 -0.7 -0.1
C 0.4 -0.2 0.5
F 0.5 -0.1 1.8
H -2.2 1.7 -0.0
H -2.7 0.1 0.1
H -1.8 0.8 1.5
H -0.6 0.1 -1.3
H 2.8 -1.2 -1.5
H 2.5 -0.9 0.7

Changing bonds at start, saddle and product (Å; atoms numbered as listed): C2–N3 1.52, 2.06, 2.93


NC1CC=CN[SiH2]1 → N[SiH]1CCC=CN1

Start (Å)
N 1.6 1.1 0.1
C 0.7 0.4 -0.9
C -0.8 0.9 -0.8
C -1.4 0.5 0.5
C -1.1 -0.5 1.3
N -0.1 -1.5 1.0
Si 0.8 -1.4 -0.5
H 1.5 2.1 -0.1
H 1.3 1.0 1.0
H 1.1 0.6 -1.9
H -0.8 2.0 -0.9
H -1.3 0.4 -1.6
H -2.2 1.1 0.9
H -1.6 -0.7 2.2
H 0.0 -2.2 1.6
H 2.1 -1.9 -0.3
H 0.1 -2.2 -1.6

Saddle point (Å), 289 kJ/mol above the start
N 2.0 0.6 0.3
C 0.2 0.4 -1.2
C -1.1 1.0 -0.8
C -1.7 0.4 0.4
C -1.2 -0.6 1.2
N 0.0 -1.1 1.1
Si 1.0 -0.9 -0.3
H 2.8 0.9 -0.2
H 1.9 1.0 1.2
H 0.6 0.8 -2.2
H -0.9 2.1 -0.7
H -1.8 0.9 -1.7
H -2.7 0.7 0.6
H -1.8 -0.9 2.0
H 0.2 -1.9 1.7
H 2.2 -1.8 -0.4
H 0.2 -1.7 -1.4

Product (Å), -148 kJ/mol from the start
N 2.4 0.5 0.5
C -0.0 0.1 -1.4
C -1.2 0.9 -0.7
C -1.9 0.1 0.3
C -1.3 -0.7 1.2
N 0.1 -0.9 1.2
Si 1.2 -0.5 -0.1
H 3.3 0.5 0.1
H 2.2 1.4 0.9
H 0.5 0.7 -2.1
H -0.8 1.8 -0.3
H -1.9 1.2 -1.5
H -3.0 0.2 0.4
H -1.8 -1.3 1.9
H 0.4 -1.4 2.0
H 1.9 -1.7 -0.6
H -0.4 -0.8 -1.9

Changing bonds at start, saddle and product (Å; atoms numbered as listed): N1–C2 1.47, 2.34, 3.07; Si7–H17 1.48, 1.63, 2.43; N1–Si7 2.72, 1.83, 1.71; C2–H17 2.76, 2.17, 1.09